Computed reactions, easiest found (electronic energies, gas phase; relative to separate molecules; products in contact; closed-shell steps only; machine-learned potential, ±0.8 kcal/mol)

Reactant: C=C/N=C/NC.O=C1N/C1=C\F
Product: C=CN/C=[NH+]\C.[O-]C1=NC/1=C\F
Barrier: -3 kcal/mol
Reaction energy: -5 kcal/mol

Reactant: C=C/N=C/NC.O=C1N/C1=C\F
Product: C/C=N/C=[NH+]\C.[O-]C1=NC/1=C\F
Barrier: 18 kcal/mol
Reaction energy: 5 kcal/mol

Reactant: C=C/N=C/NC.O=C1N/C1=C\F
Product: C=C=N[C@@H](NC)[C@H](F)[C@H]1NC1=O
Barrier: 48 kcal/mol
Reaction energy: -19 kcal/mol

Reactant: OCC/C(=C/C1CCC1)C1CC1
Product: C1CC(CC2(C3CC3)CCO2)C1
Barrier: 65 kcal/mol
Reaction energy: 5 kcal/mol

Reactant: OCC/C(=C/C1CCC1)C1CC1
Product: CC/C=C(/C=C1CCC1)CCO
Barrier: 67 kcal/mol
Reaction energy: -10 kcal/mol